[1,2] shift of a group: 12 computed examples (electronic energies, gas phase; closed-shell steps only)

reaction energy in kJ/mol
COC(=O)C[N+](=O)[O-] → COC(=O)CON=O: 0 ± 2
N#Cc1ccco1 → [C-]#[N+]c1ccco1: 97 ± 2
FC1(Br)CCS1 → F[C-]1CC[S+]1Br: 118 ± 2
COP(=O)(OC)c1ccc([N+](=O)[O-])o1 → COP(=O)(OC)c1ccc(ON=O)o1: -19 ± 4
O=NC#CN1CCC1 → [O-][N+]#CC1=NCCC1: -222 ± 2
C/C=C/C1CSCON1 → C/C=C/C1CSC[NH+]1[O-]: 50 ± 3
N#CCOC(=O)C[N+](=O)[O-] → N#CCOC(=O)CON=O: -3 ± 3
O=C(Cc1ccc(Cl)cc1)OC[N+](=O)[O-] → O=NOCOC(=O)Cc1ccc(Cl)cc1: -5 ± 4
BrC1=C=CCSN1 → BrC1=CCSN[C]1: -22 ± 2
O=C(CCF)OC[N+](=O)[O-] → O=NOCOC(=O)CCF: -6 ± 3
C=C=C(ONCBO)C(C)C → C=C=C(C(C)C)[NH+]([O-])CBO: 48 ± 3
CC(=[NH2+])C(C)[SiH-]Cl → C/C(N)=C/[SiH](C)Cl: -153 ± 2